Loss of methanol: 6 computed examples (electronic energies, gas phase; products apart, ions in contact; closed-shell steps only)

barrier, reaction energy in kcal/mol
- CO/C([O-])=C\C(OC)[N+](=O)[O-] → CO.COC(=O)C=C=[N+]([O-])[O-]: 29.2 ± 0.8, 10.4 ± 0.8
- CO[C@](C)(O)[C@@H](C)F → CC(=O)C(C)F.CO: 43.9 ± 0.6, 12.6 ± 0.6
- CCC(=S)C(O)OC → CCC(=S)C=O.CO: 47.4 ± 0.6, 14.3 ± 0.6
- COC1(C)NCOC1=O → C=C1NCOC1=O.CO: 60.6 ± 0.6, 18.7 ± 0.6
- CC=C=CC(=O)OC → CC#CC=C=O.CO: 65.8 ± 0.3, 39.3 ± 0.3
- CCC(OC)C(C)=S → C/C=C/C(C)=S.CO: 71.9 ± 0.6, 12.6 ± 0.6